Easiest reactions found, calculated (electronic energies, gas phase; reactants and products apart; closed-shell steps only; machine-learned potential)

reaction, barrier, reaction energy (kJ/mol)
C#CCC1CO1.CO>>C=C(CC1CO1)OC  203 ± 1  -147 ± 1
C#CCC1CO1.CO>>CO/C=C/CC1CO1  208 ± 1  -134 ± 1
C#CCC1CO1.CO>>C=C(CO)CC1CO1  263 ± 1  -160 ± 1
Br.COC(=O)C1CO1>>CO[C@@](O)(Br)[C@@H]1CO1  77 ± 2  8 ± 3
Br.COC(=O)C1CO1>>CO.O=C(Br)C1CO1  114 ± 2  54 ± 3
Br.COC(=O)C1CO1>>COC(=O)C(Br)OC  230 ± 2  -89 ± 2
Br.COC(=O)C1CO1>>C1CO1.COC(=O)Br  290 ± 2  32 ± 3
O=CC1CO1.[N-]=[N+]=N>>[N-]=[N+]=N[C@@H](O)[C@@H]1CO1  96 ± 2  -54 ± 2
O=CC1CO1.[N-]=[N+]=N>>C1O[C@@H]1[C@H]1NN=NO1  96 ± 2  21 ± 2
O=CC1CO1.[N-]=[N+]=N>>N#N.[NH-][O+]1CC1C=O  174 ± 3  146 ± 3
O=CC1CO1.[N-]=[N+]=N>>C=NN=N.O=CC=O  210 ± 2  16 ± 2
O=CC1CO1.[N-]=[N+]=N>>N=[N+]=NCO/C=C/[O-]  242 ± 9  160 ± 9
O=CC1CO1.[N-]=[N+]=N>>O=CC1NN=NCO1  247 ± 2  -93 ± 2
CC(F)(C(=O)F)C1=CC1>>C=C(C(=O)F)C1=CC1.F  263 ± 3  22 ± 3
CC(F)(C(=O)F)C1=CC1>>CC(F)=C=CCC(=O)F  276 ± 3  -94 ± 3
CC(F)(C(=O)F)C1=CC1>>CC(F)=C1C=C1.O=CF  285 ± 3  132 ± 3
CC(F)(C(=O)F)C1=CC1>>CC(F)(F)C1=CC1.[C-]#[O+]  351 ± 3  28 ± 3